Lowest calculated barriers found (gas phase, no zero-point energy; reactants and products apart; machine-learned potential)

Reactions of CC(=O)OC(=O)CF.O=[O+][O-]

| product | barrier (kJ/mol) | reaction energy (kJ/mol) |
|---|---|---|
| CC(=O)OC(=O)C(F)OOO | 114 ± 9 | -196 ± 3 |
| O=C(CF)OC(=O)COOO | 133 ± 9 | -165 ± 3 |
| CC(=O)OOOOC(=O)CF | 189 ± 3 | 15 ± 3 |

Reactions of CC(=O)OC(=O)CC#N.O=COO

| product | barrier (kJ/mol) | reaction energy (kJ/mol) |
|---|---|---|
| CC(=O)O.N#CC=C=O.O=COO | 138 ± 4 | 97 ± 4 |